Substitution at carbon: 4 computed examples (gas phase, electronic energies; relative to the pair in contact; products in contact; closed-shell steps only; ±0.8 kcal/mol)

(reaction energy; kcal/mol)
C=C(C)CC(=O)SC.C=[N+]([O-])[O-] → C=C(C)CC(=O)[S+]([CH2-])C.O=N[O-]: 30.4
C=[N+]([O-])[O-].CS(=O)(=O)c1ccccn1 → C=[N+]([O-])OC.O=S([O-])c1ccccn1: 11.9
C#CCCBr.C=[N+]([O-])[O-] → C#CCCC[N+](=O)[O-].[Br-]: -39.8
C#CCCBr.C=[N+]([O-])[O-] → C#CCCO[N+](=C)[O-].[Br-]: -9.8